Lowest calculated barriers found (electronic energies, gas phase; reactants and products apart; closed-shell steps only)

reaction, barrier, reaction energy (kJ/mol)
B[C@H](O)[C@](O)(F)CC>>BC(O)C(=O)CC.F,160 ± 2,28 ± 2
B[C@H](O)[C@](O)(F)CC>>B/C(O)=C(\O)CC.F,178 ± 3,24 ± 2
B[C@H](O)[C@](O)(F)CC>>[BH2-]=C(O)C([OH2+])(F)CC,215 ± 2,205 ± 2
B[C@H](O)[C@](O)(F)CC>>BC(O)/C(O)=C/C.F,249 ± 2,81 ± 2
CNSC#CC=N>>C=N.N=CC=C=S,128 ± 2,-7 ± 2
CNSC#CC=N>>CN.N=C=C=C=S,223 ± 2,-3 ± 2
CC(C)=CCC(=O)Br>>Br.CC(C)=CC=C=O,172 ± 3,112 ± 3
CC(C)=CCC(=O)Br>>Br.CC1=CCC(=O)C1,230 ± 2,29 ± 2
CC(C)=CCC(=O)Br>>C=CC(=C)C.O=CBr,262 ± 2,124 ± 2
CC(C)=CCC(=O)Br>>CC(C)=C/C=C(\O)Br,323 ± 2,63 ± 2
C#COC(C)Br.FC1CNC1=S>>C=C(O[C@H](C)Br)SC1=NC[C@H]1F,168 ± 4,-153 ± 4
C#COC(C)Br.FC1CNC1=S>>C[C@H](Br)O[C]CN1C[C@H](F)C1=S,198 ± 4,17 ± 4
C=C(C(=C)N(C)N)C(C)C>>C/N=C1\CCC1(N)C(C)C,282 ± 9,-99 ± 3
C=C(C(=C)N(C)N)C(C)C>>C=C=C(C)C(C)C.C=NN,287 ± 3,104 ± 3
C=C(C(=C)N(C)N)C(C)C>>[CH-]=C(C(=C)C(C)C)[NH+](C)N,299 ± 3,264 ± 3
C=C(C(=C)N(C)N)C(C)C>>C=C([C-](C)[N+](=C)N)C(C)C,317 ± 3,117 ± 3
CCC(N)(CN)CNS>>C=N.CCC(=N)CN.S,319 ± 3,115 ± 3
CCC(N)(CN)CNS>>CC/C(=C\N)CNS.N,333 ± 3,64 ± 3
CCC(N)(CN)CNS>>C=NS.CCC(N)CN,412 ± 3,97 ± 3
CCC(N)(CN)CNS>>CCC(=N)CNS.CN,441 ± 3,80 ± 3
CCC(N)(CN)CNS>>C=N.CCC(N)CNS,448 ± 3,109 ± 3
C=CC(C)CC1=NOC(=C)N1>>C=CC(C)Cc1noc(C)n1,256 ± 3,-105 ± 3
C=CC(C)CC1=NOC(=C)N1>>C=CC(C)CC1=N[OH+]C(=C)[N-]1,331 ± 3,180 ± 3
CN/C=C(O)/C(C)=C(/C)O>>CN/C=C(\O)C(C)C(C)=O,268 ± 3,-18 ± 3